Substituent effects on [R]NC(=O)NC(=C)C, computed (gas phase, electronic energies; closed-shell steps only; lowest routes found; ±0.7 kcal/mol)

R = vinyl: C=CNC(=O)NC(=C)C → C=C(C)N=C=O.C=CN

barrier, kcal/mol
C=C(C)NC(N)=O → C=C(C)N=C=O.N: 48.5
C=C(C)NC(=O)NCC#N → C=C(C)N=C=O.N#CCN: 48.5
C=CNC(=O)NC(=C)C → C=C(C)N=C=O.C=CN: 50.4
C=C(C)NC(=O)NC(F)F → C=C(C)N=C=O.NC(F)F: 52.5
C=C(C)NC(=O)N[SiH3] → C=C(C)N=C=O.N[SiH3]: 53.1
C=C(C)NC(=O)N[N+](=O)[O-] → C=C(C)N=C=O.N[N+](=O)[O-]: 55.1
C=C(C)NC(=O)NC#N → C=C(C)N=C=O.N#CN: 56.4
C=C(C)NC(=O)NC(=O)O → C=C(C)N=C=O.NC(=O)O: 62.1